Computed reactions, easiest found (gas phase, no zero-point energy; products apart; closed-shell steps only; machine-learned potential)

Start: COCCC(OC(F)(F)F)C(=O)O
- COCCC(OC(F)(F)F)=C(O)O: ΔE +109 ± 4 kJ/mol, activation energy 329 ± 4 kJ/mol  ([1,3] hydrogen shift)
- COCCC(=C=O)OC(F)(F)F.O: ΔE +195 ± 4 kJ/mol, activation energy 349 ± 4 kJ/mol  (loss of water)
- C=O.CCC(OC(F)(F)F)C(=O)O: ΔE +40 ± 4 kJ/mol, activation energy 382 ± 9 kJ/mol  (loss of formaldehyde)

Start: CC(C(=O)O)c1ccccc1
- CCc1ccccc1.O=C=O: ΔE -20 ± 2 kJ/mol, activation energy 317 ± 2 kJ/mol  (loss of carbon dioxide)

Start: N#CCC(CO)C(=O)O
- C=O.N#CCC=C(O)O: ΔE +187 ± 3 kJ/mol, activation energy 196 ± 3 kJ/mol  (loss of formaldehyde)
- N#CCC1COC1(O)O: ΔE +91 ± 3 kJ/mol, activation energy 233 ± 3 kJ/mol
- N=C1CC(CO)C(=O)O1: ΔE +5 ± 3 kJ/mol, activation energy 242 ± 3 kJ/mol
- N#CCC1COC1=O.O: ΔE +94 ± 3 kJ/mol, activation energy 253 ± 3 kJ/mol  (loss of water)
- N=C1CC(C(=O)O)CO1: ΔE -13 ± 3 kJ/mol, activation energy 270 ± 3 kJ/mol
- N#CCC(CO)=C(O)O: ΔE +87 ± 3 kJ/mol, activation energy 315 ± 3 kJ/mol  ([1,3] hydrogen shift)
- C=O.N#CCCC(=O)O: ΔE +81 ± 3 kJ/mol, activation energy 417 ± 3 kJ/mol  (loss of formaldehyde)